Calculated relative energies of isomers, eV (gas phase, electronic energies; best shapes found)

isomer,energy
CP(O)C1(C=S)ONS1,0.00
CP(=[OH+])=C(C=S)ON[S-],0.21 ± 0.09
CP(O)C12CSS1=NO2,0.38 ± 0.03

---

isomer,energy
CC1(C)N=CC(N)O1,0.00
CC(=O)N(C)CC=N,0.10 ± 0.02
CC(=O)N(C)/C=C/N,0.11 ± 0.02
C/N=C/C(N)C(C)=O,0.49 ± 0.02
C=C1OC(N)CN1C,0.53 ± 0.02